Computed reactions, easiest found (gas phase, electronic energies; relative to separate molecules; products apart, ions in contact; closed-shell steps only; from a machine-learned potential)

From NC(=O)C[N+](=O)[O-].S

| product | barrier (kcal/mol) | reaction energy (kcal/mol) | kind |
|---|---|---|---|
| NC(=O)C[N+]([O-])(O)S | 43.0 ± 0.6 | 19.6 ± 0.6 | addition |
| NC(=O)C[SH2+].O=N[O-] | 48.4 ± 0.6 | 43.8 ± 0.6 | substitution at carbon |


From CONC(C)=O.c1cc[nH]c1

| product | barrier (kcal/mol) | reaction energy (kcal/mol) | kind |
|---|---|---|---|
| CO/N=C(/C)OC1CC=CN1 | 41.2 ± 0.8 | 10.8 ± 0.8 | addition |
| C1=CN=CC1.CO/N=C(/C)O | 42.0 ± 0.8 | 15.7 ± 0.8 |  |
| CON(C(C)=O)C1C=CNC1 | 57.0 ± 0.8 | 3.2 ± 0.8 | addition |


From CNC.NCCC(N)=O

| product | barrier (kcal/mol) | reaction energy (kcal/mol) | kind |
|---|---|---|---|
| CN(C)C(N)(O)CCN | 38.4 ± 0.6 | 3.2 ± 0.6 | addition |
| CCN.CN(C)C(N)=O | 67.8 ± 0.6 | -5.8 ± 0.6 |  |


From CC#CNC(C)=O.[SiH4]

| product | barrier (kcal/mol) | reaction energy (kcal/mol) | kind |
|---|---|---|---|
| CC(=O)N[C]C(C)[SiH3] | 35.3 ± 0.6 | -4.3 ± 0.6 | addition |
| CC#CNC(C)O[SiH3] | 38.2 ± 0.6 | -27.3 ± 0.6 | addition |
| CC#CN([SiH3])C(C)=O.[H][H] | 54.5 ± 0.6 | -10.6 ± 0.6 |  |


From NC(=O)Cc1ccco1.O=[O+][O-]

| product | barrier (kcal/mol) | reaction energy (kcal/mol) | kind |
|---|---|---|---|
| NC(=O)C[C@]12OC=C[C@H]1OOO2 | 4.7 ± 1.1 | -47.8 ± 1.0 | [3+2] cycloaddition |
| NC(=O)/C=C1/C=CC(OOO)O1 | 18.0 ± 2.3 | -40.5 ± 0.9 | addition |
| O=C(Cc1ccco1)NOOO | 32.7 ± 2.2 | -12.4 ± 0.8 | addition |


From CN1CC=CS1.O=CC1NCN1

| product | barrier (kcal/mol) | reaction energy (kcal/mol) | kind |
|---|---|---|---|
| CN1C=CC(OCC2NCN2)S1 | 37.3 ± 0.9 | -11.2 ± 0.8 | addition |
| CN1C=C[C@H]([C@H](O)C2NCN2)S1 | 41.5 ± 0.8 | -19.3 ± 0.8 | addition |
| CN1CC[C@H](N2CN[C@@H]2C=O)S1 | 55.4 ± 0.9 | -21.3 ± 0.8 | addition |